Calculated relative energies of isomers, kJ/mol (gas phase, no zero-point energy; best shapes found)

| isomer | energy |
|---|---|
| CC1=CC(O)NC(S)=C1Cl | 0 |
| C[C@@H]1[C@H]2[C@@H](O)NC(=S)[C@]21Cl | 6 ± 3 |
| C[C@@H]1[C@H]2[C@@H](O)N=C(S)[C@]21Cl | 50 ± 3 |
| C/C=C/C(Cl)=C(S)\N=C/O | 56 ± 3 |
| C[C@@H]1C[C@@]1(Cl)/C(S)=N\C=O | 79 ± 3 |
| C[C@@H]1[C@@H](C=O)[C@@]1(Cl)C(=N)S | 80 ± 3 |

| isomer | energy |
|---|---|
| C=CC1=CC/C1=C\C | 0 |
| C=CC(=C=CC)C=C | 32 ± 1 |
| C=CC1=C(CC)C=C1 | 132 ± 1 |

| isomer | energy |
|---|---|
| C=C/C=C/N(C)C | 0 |
| CN(C)C1C=CC1 | 70 ± 2 |
| C[NH+](C)C1C=C[CH-]1 | 318 ± 2 |

| isomer | energy |
|---|---|
| C=C(C=O)N=C=CO | 0 |
| O=C/C=N/C1=COC1 | 11 ± 2 |
| O=CC1=NC12COC2 | 101 ± 2 |
| OC=C=NC1=COC1 | 122 ± 2 |
| OC#CN=C1COC1 | 149 ± 2 |